Computed barriers and reaction energies (electronic energies, gas phase; machine-learned potential, ±0.6 kcal/mol)

CC(/N=C(/CN)[NH2:2])=[O:1] → C/C(=N/C(CN)=[NH:2])[OH:1] ([1,5] hydrogen shift): broken N2–H3; formed O1–H3; barrier 11.7 kcal/mol   ΔE 8.6 kcal/mol

CC(=O)/[N:1]=[C:2](\N)C[NH2:3] → CC(=O)[NH:1][C:2]1(N)C[NH:3]1 (rearrangement): broken N3–H4; formed N1–H4, C2–N3; barrier 52.0 kcal/mol   ΔE 21.6 kcal/mol

NC/C(N)=[N:2]/C(=O)[CH3:1] → NCC(=[NH2+])[NH:2]C([O-])=[CH2:1] ([1,3] hydrogen shift): broken C1–H3; formed N2–H3; barrier 64.8 kcal/mol   ΔE 29.4 kcal/mol

NC/C(N)=N/C([CH3:1])=[O:2] → NC/C(N)=N/C(=[CH2:1])[OH:2] ([1,3] hydrogen shift): broken C1–H3; formed O2–H3; barrier 72.5 kcal/mol   ΔE 21.6 kcal/mol